Calculated reaction path (electronic energies, gas phase; from a machine-learned potential, ±0.6 kcal/mol)

CC1=C(N)CC=CN1 → CC1=C(N)[CH-]C=C[NH2+]1 (hydrogen shift)

Reactant (Å):
C 0.0 -0.4 -2.2
C -0.1 0.0 -0.8
C 0.3 -0.7 0.3
N 1.0 -1.9 0.3
C 0.2 -0.2 1.7
C -0.3 1.3 1.7
C -0.7 1.9 0.6
N -0.7 1.3 -0.6
H 0.5 0.3 -2.8
H -0.9 -0.6 -2.6
H 0.6 -1.3 -2.3
H 0.8 -2.4 -0.6
H 0.7 -2.5 1.0
H 1.1 -0.2 2.2
H -0.5 -0.8 2.3
H -0.4 1.8 2.7
H -1.0 2.9 0.6
H -0.6 1.9 -1.4

Transition state (Å), 56 kcal/mol above it:
C 0.2 -0.2 -2.2
C -0.1 -0.1 -0.7
C 0.4 -0.8 0.4
N 1.3 -1.8 0.3
C -0.1 -0.2 1.6
C -0.0 1.2 1.7
C -0.5 1.8 0.6
N -1.1 0.8 -0.2
H 0.6 0.7 -2.5
H -0.7 -0.5 -2.8
H 0.9 -1.0 -2.3
H 1.1 -2.5 -0.4
H 1.5 -2.2 1.2
H 0.1 -0.8 2.5
H -1.4 0.1 0.8
H 0.4 1.7 2.6
H -0.6 2.9 0.4
H -1.8 1.1 -0.9

Product (Å), at 45 kcal/mol:
C 0.1 -0.4 -2.1
C 0.0 -0.0 -0.7
C 0.5 -0.7 0.4
N 1.2 -1.9 0.2
C 0.3 -0.2 1.7
C -0.0 1.2 1.8
C -0.5 1.9 0.7
N -1.0 1.0 -0.3
H 0.1 0.4 -2.8
H -0.8 -1.0 -2.4
H 1.0 -1.0 -2.3
H 0.8 -2.5 -0.4
H 1.5 -2.3 1.1
H 0.7 -0.7 2.6
H -1.9 0.5 -0.0
H 0.2 1.7 2.7
H -0.8 2.9 0.7
H -1.2 1.5 -1.1

Changing bonds at start, saddle and product (Å; atoms numbered as listed): C5–H15 1.10, 1.61, 2.86; N8–H15 3.58, 1.23, 1.04


CS(=O)(=O)/C=C/CCl.C[O-] → CO.CS(=O)([O-])=C=CCCl (hydrogen transfer between molecules)

Reactant (Å):
C 0.7 -0.3 -0.4
C 1.7 0.6 -0.2
C 2.2 0.8 1.2
Cl 4.0 0.6 1.3
S 0.0 -0.4 -2.0
C -1.7 -0.4 -1.6
O 0.3 0.7 -2.9
O 0.3 -1.7 -2.6
H 0.1 -0.9 0.4
H 2.1 1.2 -1.0
H 2.0 1.8 1.5
H 1.7 0.1 1.9
H -2.2 -0.8 -2.5
H -1.8 -1.1 -0.7
H -2.0 0.6 -1.4
C -1.6 -0.2 1.9
O -1.0 -1.4 1.3
H -1.4 -0.1 3.0
H -2.7 -0.1 1.7
H -1.1 0.7 1.4

Transition state (Å), 0 kcal/mol above it:
C 0.6 -0.2 -0.4
C 1.6 0.6 -0.3
C 2.1 0.9 1.1
Cl 3.9 0.5 1.2
S 0.0 -0.4 -2.1
C -1.7 -0.4 -1.7
O 0.3 0.7 -2.9
O 0.4 -1.7 -2.6
H -0.0 -0.8 0.4
H 2.1 1.2 -1.1
H 2.1 1.9 1.4
H 1.7 0.2 1.8
H -2.2 -0.8 -2.7
H -1.9 -1.2 -0.9
H -2.0 0.6 -1.4
C -1.4 -0.2 2.0
O -0.9 -1.3 1.4
H -1.2 -0.2 3.1
H -2.5 -0.2 1.9
H -1.1 0.8 1.6

Product (Å), at -5 kcal/mol:
C 0.7 -0.3 -0.4
C 1.7 0.6 -0.3
C 2.2 0.9 1.1
Cl 4.0 0.7 1.1
S 0.1 -0.4 -2.0
C -1.7 -0.3 -1.8
O 0.4 0.7 -2.9
O 0.4 -1.7 -2.6
H -0.3 -1.1 0.9
H 2.1 1.2 -1.1
H 2.1 2.0 1.3
H 1.8 0.3 1.8
H -2.1 -0.5 -2.7
H -1.9 -1.2 -1.1
H -1.9 0.6 -1.3
C -1.6 -0.3 2.1
O -0.9 -1.4 1.6
H -1.4 -0.1 3.1
H -2.6 -0.3 1.9
H -1.2 0.6 1.5

Bond lengths, start to saddle to product (Å; atoms in order): C1–H9 1.15, 1.25, 1.84; H9–O17 1.61, 1.36, 1.00


FC/C=C\CCl.[CH2-]C#N → C=CC(CF)CC#N.[Cl-]

Reactant (Å):
C -0.0 1.3 -0.7
C -1.3 0.9 -0.7
C -1.8 -0.4 -0.9
Cl -3.2 -0.4 -2.1
C 1.1 0.4 -1.0
F 2.0 1.1 -1.9
H 0.2 2.3 -0.5
H -2.0 1.7 -0.4
H -2.2 -0.9 0.0
H -1.1 -1.1 -1.3
H 0.8 -0.6 -1.5
H 1.7 0.2 -0.1
C 1.7 -0.6 2.4
C 0.8 -1.3 1.7
N 0.0 -1.9 0.9
H 2.6 -1.1 2.7
H 1.3 0.1 3.2

Transition state (Å), 9 kcal/mol above it:
C 0.1 0.9 -0.3
C -1.2 0.6 0.0
C -1.9 -0.6 -0.3
Cl -2.8 -0.6 -2.0
C 0.8 0.0 -1.3
F 2.1 0.5 -1.5
H 0.5 1.9 -0.2
H -1.8 1.4 0.5
H -2.7 -0.9 0.4
H -1.2 -1.5 -0.4
H 0.3 0.1 -2.2
H 0.9 -1.0 -0.9
C 1.5 0.3 1.5
C 1.2 -1.0 1.5
N 0.9 -2.1 1.4
H 2.6 0.6 1.4
H 1.0 0.9 2.3

Product (Å), at -52 kcal/mol:
C 0.2 0.2 -0.2
C -1.1 -0.1 0.6
C -2.3 0.1 0.1
Cl -1.3 1.3 -3.1
C 0.7 -1.1 -0.9
F 2.0 -0.9 -1.4
H -0.0 0.9 -1.0
H -0.9 -0.7 1.5
H -3.2 -0.1 0.7
H -2.4 0.6 -0.9
H 0.0 -1.3 -1.7
H 0.7 -1.9 -0.2
C 1.3 0.8 0.7
C 1.7 -0.1 1.8
N 1.9 -0.8 2.7
H 2.2 1.0 0.1
H 0.9 1.7 1.1

Changing bonds at start, saddle and product (Å; atoms numbered as listed): C3–Cl4 1.82, 1.97, 3.52; C1–C13 4.04, 2.38, 1.53